[2+2] cycloaddition: 6 computed examples (electronic energies, gas phase; relative to separate molecules; closed-shell steps only; machine-learned potential, ±2 kJ/mol)

(barrier; kJ/mol)
C=P(C)(C)C.CC=O>>CC1CP(C)(C)(C)O1  -11
C=P.O=CCC(=O)O>>O=C(O)CC1CPO1  139
BO.COC(C)=O>>COC1(C)O[BH2-][OH+]1  70
BO.CC(=O)[SiH3]>>CC1([SiH3])O[BH2-][OH+]1  75
C=P.NCC=O>>NCC1CPO1  139
C=CC=C.CC(=O)F>>C=C[C@H]1C[C@](C)(F)O1  240